Calculated barriers for different R in [R]NC(C)=O with formic acid (addition) (electronic energies, gas phase; relative to separate molecules; closed-shell steps only; lowest routes found; ±3 kJ/mol)

R = amino: CC(=O)NN.O=CO → C=C(NN)OC(O)O

| R | barrier (kJ/mol) | reaction energy (kJ/mol) |
|---|---|---|
| H | 176 | 103 |
| ethyl | 178 | 109 |
| dimethylamino | 181 | 90 |
| mercapto | 183 | 102 |
| amino | 183 | 114 |
| formyl | 194 | 90 |